Isomers, calculated energies in kcal/mol (electronic energies, gas phase; best shapes found; ±0.6 kcal/mol)

| isomer | energy |
|---|---|
| C[C@](S)(Cl)[C@H]1CCOC1 | 0.0 |
| C[C@]1(Cl)S[C@]1(C)CCO | 3.6 |
| C=C(CCO)C(C)(S)Cl | 9.7 |
| C=C(Cl)C(C)(S)CCO | 10.1 |

| isomer | energy |
|---|---|
| C[C@H]1CC(=O)[C@H](C)S1 | 0.0 |
| C=C1S[C@H](C)C[C@@H]1O | 12.7 |
| C[C@H]1C=CO[C@H](C)S1 | 17.9 |
| C=CSC(C)CC=O | 26.6 |
| CC1C=COCCS1 | 27.1 |